Substituent effects on [R]C#N with ammonia (addition), computed (electronic energies, gas phase; relative to separate molecules; closed-shell steps only; lowest routes found; machine-learned potential, ±1.8 kJ/mol)

R = methoxy: COC#N.N → COC(=N)N

R,barrier relative to R = H / kJ/mol,reaction energy / kJ/mol
methoxy,-58,-119
bromo,-45,-95
acetyl,-38,-77
methylthio,-23,-54
2-furyl,-14,-58
2-oxopropyl,-9,-50
2-hydroxyethyl,-8,-48
4-fluorophenyl,-1,-43
H,0,-50
aminomethyl,1,-48
4-aminophenyl,5,-38
tert-butyl,10,-29
ethyl,11,-33
isopropenyl,11,-41
methyl,15,-34
trimethylsilyl,41,14
(R = H: 230 kJ/mol)